Computed reactions, easiest found (gas phase, no zero-point energy; reactants and products apart)

{
 "reactant": "C=CC/N=C(\\C)NC",
 "reactions_kcal_mol": [
  {
   "product": "C=CCN/C(C)=N/C",
   "barrier": 44.8,
   "reaction_energy": 0.6,
   "error": 0.6,
   "type": "[1,3] hydrogen shift"
  },
  {
   "product": "C/N=C(/C)N1CC1C",
   "barrier": 76.7,
   "reaction_energy": 11.8,
   "error": 0.6
  },
  {
   "product": "C#C.C=NC(C)NC",
   "barrier": 82.5,
   "reaction_energy": 53.5,
   "error": 0.6,
   "type": "loss of acetylene"
  }
 ]
}


{
 "reactant": "CCC1C[BH-](C)[O+]1C",
 "reactions_kcal_mol": [
  {
   "product": "C=CCC.CBOC",
   "barrier": 18.5,
   "reaction_energy": -13.9,
   "error": 0.6,
   "type": "retro-[2+2] cycloaddition"
  },
  {
   "product": "C.CCC1CB(C)O1",
   "barrier": 71.1,
   "reaction_energy": -32.9,
   "error": 0.7,
   "type": "loss of methane"
  },
  {
   "product": "CC.CCC1CBO1",
   "barrier": 92.2,
   "reaction_energy": -17.6,
   "error": 2.1,
   "type": "loss of ethane"
  },
  {
   "product": "C.CCC1=[O+][BH-](C)C1",
   "barrier": 95.0,
   "reaction_energy": -3.3,
   "error": 0.6,
   "type": "loss of methane"
  }
 ]
}


{
 "reactant": "CC#COCl.FC1OC=C1Br",
 "reactions_kcal_mol": [
  {
   "product": "CC(=C=O)[C@@]1(Br)[C@H](F)O[C@H]1Cl",
   "barrier": 6.3,
   "reaction_energy": -111.5,
   "error": 2.2
  }
 ]
}


{
 "reactant": "CC(F)(S)CS.CCC(O)S",
 "reactions_kcal_mol": [
  {
   "product": "CC(=S)CS.CCC(O)S.F",
   "barrier": 30.3,
   "reaction_energy": 10.9,
   "error": 0.8,
   "type": "loss of hydrogen fluoride"
  }
 ]
}


{
 "reactant": "C[C@@H]1C[Si@@H]1N.FC1=NOCB1",
 "reactions_kcal_mol": [
  {
   "product": "C[C@@H]1C[Si@H](N)[O+]2C[BH-]=C(F)N12",
   "barrier": 32.0,
   "reaction_energy": -17.8,
   "error": 2.2
  }
 ]
}


{
 "reactant": "CC[C@@H]1N[C@H]1OC",
 "reactions_kcal_mol": [
  {
   "product": "CC[CH-]/[NH+]=C/OC",
   "barrier": 43.1,
   "reaction_energy": 27.5,
   "error": 0.5,
   "type": "ring opening"
  },
  {
   "product": "CCCC(=N)OC",
   "barrier": 63.4,
   "reaction_energy": -30.0,
   "error": 2.1
  },
  {
   "product": "CCC1C=N1.CO",
   "barrier": 64.9,
   "reaction_energy": 27.1,
   "error": 0.5,
   "type": "loss of methanol"
  },
  {
   "product": "CCC(C=N)OC",
   "barrier": 70.2,
   "reaction_energy": -13.1,
   "error": 2.1
  },
  {
   "product": "CCC(C=O)NC",
   "barrier": 74.2,
   "reaction_energy": -20.4,
   "error": 0.5
  }
 ]
}